[1,5] hydrogen shift, calculated (gas phase, no zero-point energy; closed-shell steps only)

reaction energy, barrier in kJ/mol
- O=P(O)(O)OCS → O[P+](O)(O)OC[S-]: 78 ± 2, 86 ± 2
- C=NC(C)C1=C(O)CC=N1 → C=NC(C)C1=NCC=C1O: -13 ± 3, 161 ± 3
- C#C/C(=N\C)C(=C)CC → C=C=C(N=C)C(=C)CC: 12 ± 3, 174 ± 3
- C/C=C\C=C/CCCC → CC/C=C\C=C\CCC: -3 ± 2, 178 ± 2
- N=CC1=C(C=N)OC1 → N=C=C1CO/C1=C/N: 57 ± 3, 194 ± 3
- C=C=C(C)/C(F)=C/C → C#C/C(C)=C(/F)CC: 1 ± 2, 218 ± 2
- C=C1CC(N)C=N1 → CC1=NC=C(N)C1: -33 ± 2, 278 ± 2
- CC=C=C(C)C#N → CC#CC(C)=C=N: 100 ± 2, 332 ± 2
- C#CC(=C)/C=N/CON → C#C/C(C)=C\N=C\ON: -55 ± 3, 350 ± 3
- O=P(O)(O)OCc1ccco1 → O=P(O)(O)O/C=C1/C=CCO1: 53 ± 3, 373 ± 3